Calculated reactions (gas phase, electronic energies; relative to separate molecules; closed-shell steps only)

Start: CCC(=O)P(CC)OC

| product | barrier (kcal/mol) | kind |
|---|---|---|
| C=C.CC/C(O)=P\OC | 56 ± 1 | loss of ethylene |
| C/C=C(\O)P(CC)OC | 72 ± 1 | [1,3] hydrogen shift |
| C/C=P/OC.CCC=O | 74 ± 1 |  |
| C=C.CCP(C=O)OC | 76 ± 1 | loss of ethylene |

Start: C#CCC1CS1.CSC1=C(C)NO1

| product | barrier (kcal/mol) | kind |
|---|---|---|
| C=C1NO[C@@]1(/C=C/C[C@@H]1CS1)SC | 32 ± 1 | addition |

Start: C=COC(C)(C#N)CCO

| product | barrier (kcal/mol) | kind |
|---|---|---|
| CC(=C=NCC=O)CCO | 42 ± 1 | [3,3] sigmatropic shift |
| C/C(C#N)=C/CO.CC=O | 44 ± 1 | loss of acetaldehyde |
| C=C(C#N)CCO.CC=O | 46 ± 1 | loss of acetaldehyde |
| C=COC1(C)CCOC1=N | 62 ± 1 |  |
| C=C=O.CC(=C=N)CCO | 64 ± 1 | loss of ketene |
| C/C(C#N)=C/CO.C=CO | 64 ± 1 |  |
| C=COC(C)(C#N)C=C.O | 71 ± 1 | loss of water |
| CC1(C#N)CCOCCO1 | 72 ± 1 |  |
| C=COC(C)(C)C#N.C=O | 94 ± 1 | loss of formaldehyde |

Start: CC(=C(Cl)Cl)C(C)Cl

| product | barrier (kcal/mol) | kind |
|---|---|---|
| C=CC(C)=C(Cl)Cl.Cl | 51 ± 1 | loss of hydrogen chloride |
| C/C=C(/C)C(Cl)(Cl)Cl | 55 ± 2 | [1,3] shift of a group |
| C[C@@H]1C(Cl)(Cl)[C@@]1(C)Cl | 58 ± 2 |  |

Start: CO[C@@]12C[C@@H]1CC=N2

| product | barrier (kcal/mol) | kind |
|---|---|---|
| COC1=NC=CCC1 | 44 ± 1 |  |
| COC1=NCC=CC1 | 44 ± 1 |  |
| C=C/N=C(\C=C)OC | 47 ± 2 |  |

Start: CCSC(=O)CNC

| product | barrier (kcal/mol) | kind |
|---|---|---|
| C=C.CNCC(O)=S | 57 ± 1 | loss of ethylene |
| CCOC(=S)CNC | 62 ± 1 | [1,3] shift of a group |
| CCS/C(O)=C\NC | 70 ± 1 | [1,3] hydrogen shift |
| CCS.CN1CC1=O | 72 ± 1 |  |
| C=C.CNCC(=O)S | 76 ± 1 | loss of ethylene |
| CC=S.CNCC=O | 117 ± 1 |  |

Start: C/C(F)=C1\[SiH2]PC1N

| product | barrier (kcal/mol) | kind |
|---|---|---|
| C/C(F)=C(/C=N)[SiH2]P | 29 ± 1 |  |
| C/C(F)=C(/C=P)[SiH2]N | 38 ± 1 |  |
| C[C@@H](F)[C@@]12[SiH2]P1[C@@H]2N | 69 ± 1 |  |

Start: C=C(C)C(O)=C=C(N)CC

| product | barrier (kcal/mol) | kind |
|---|---|---|
| CC/C(N)=C1/C(=O)C1(C)C | 54 ± 1 |  |
| C=C(C)/C(O)=C\C(N)=C/C | 60 ± 1 | [1,3] hydrogen shift |
| C=C(C)/C(O)=C\C(=N)CC | 68 ± 1 | [1,3] hydrogen shift |

Start: CCC1(CCl)CCC1=S

| product | barrier (kcal/mol) | kind |
|---|---|---|
| C=C(CC)CCl.C=C=S | 55 ± 2 | retro-[2+2] cycloaddition |
| CCC1(Cl)CCC(=S)C1 | 57 ± 1 |  |
| CCC1(CCl)CC=C1S | 58 ± 1 |  |
| C/C=C(/CCl)CCC=S | 61 ± 1 |  |
| CC/C(=C\Cl)CCC=S | 65 ± 1 |  |
| CC/C(=C/Cl)CCC=S | 66 ± 2 |  |

Start: CC1(OCl)CC1.SNCCCl

| product | barrier (kcal/mol) | kind |
|---|---|---|
| CC1([O-])CC1.Cl.S=[NH+]CCCl | 29 ± 2 | loss of hydrogen chloride |

Start: CC(N)CC1=CCN1

| product | barrier (kcal/mol) | kind |
|---|---|---|
| C=CC(=N)CC(C)N | 30 ± 1 | ring opening |
| C=C1CCN1.CC=N | 48 ± 1 |  |
| C[C@@H]1C[C@]2(CCN2)N1 | 60 ± 1 |  |
| CC(N)/C=C1/[CH-]C[NH2+]1 | 80 ± 1 | [1,3] hydrogen shift |

Start: CCO[SiH](N)C(C)(C)C

| product | barrier (kcal/mol) | kind |
|---|---|---|
| C=C.CC(C)(C)[SiH](N)O | 71 ± 1 | loss of ethylene |
| CC(C)(C)[SiH2]N.CC=O | 76 ± 1 | loss of acetaldehyde |
| CC[NH2+][SiH]([O-])C(C)(C)C | 78 ± 1 | [1,3] shift of a group |
| CC(C)C.CCO[SiH]=N | 80 ± 1 |  |
| CC.CC(C)(C)[Si](N)=O | 84 ± 1 | loss of ethane |
| CC[Si](N)(O)C(C)(C)C | 107 ± 2 |  |